Addition, calculated (electronic energies, gas phase; relative to separate molecules; closed-shell steps only; from a machine-learned potential)

barrier in kcal/mol
N=CCCl.S → SNCCCl: 63.6 ± 2.0
CC#CCC=N.CS → CC#CCC(N)SC: 32.6 ± 0.6
C=CO.COCC(C)=N → COCC(C)(N)CC=O: 17.4 ± 0.6
FC1(Cl)CN=N1.FC1C=CS1 → FC1=C[C@@H](N2NC[C@@]2(F)Cl)S1: 37.0 ± 0.8
CC(=O)O.COCCC=N → COCCC(N)OC(C)=O: 4.5 ± 0.7
C=C(C=O)CP.COCC1OP1 → COCC1(C/C(=C\O)CP)OP1: 53.6 ± 0.9